Isomers, calculated energies in eV (gas phase, no zero-point energy; best shapes found; from a machine-learned potential)

C/C=C1\CCCC1O  0.00
C=CC(O)C(=C)CC  0.86 ± 0.01
C=C(CC)C1(O)CC1  1.03 ± 0.01
CC[C@]12CC[C@H]1[C@H]2O  1.29 ± 0.01

C[C@@H]1C[C@@H]2C[C@@]1(F)OC[C@@H]2O  0.00
C[C@H]1O[C@H]2COC[C@@H]2C[C@H]1F  0.61 ± 0.03
CC[C@@]1(F)C[C@H]2COC[C@@H]2O1  0.78 ± 0.03
C/C=C(/F)C[C@H]1COC[C@@H]1O  1.03 ± 0.03
C=C(O)C(CO)C/C(F)=C\C  1.23 ± 0.03
C=C(C/C(F)=C\C)C(O)CO  1.39 ± 0.03
C/C=C(/F)CC(C=O)COC  1.45 ± 0.03
C/C=C(/F)CCCOCC=O  1.47 ± 0.03